Loss of acetylene, calculated (electronic energies, gas phase; products apart; closed-shell steps only; from a machine-learned potential)

(barrier, reaction energy; kcal/mol)
C=CC(CC)(CC)N=C → C#C.CCC(CC)=NC: 66.5 ± 0.6, +33.8 ± 0.6
C=CC(C)(C#CC(=C)N)C=O → C#C.C=C(N)C=C=C(C)C=O: 67.5 ± 0.8, +30.4 ± 0.8
C=CC(C)=C=CC(C)O → C#C.CC#CCC(C)O: 74.1 ± 0.4, +41.4 ± 0.4
C=CCC1=CC(C)CSC1 → C#C.C=C1CSCC(C)C1: 74.5 ± 0.7, +38.4 ± 0.7
C#CC(Br)(CCC)NS → C#C.CCC/C(Br)=N/S: 83.0 ± 0.7, +14.2 ± 0.6